Easiest reactions found, calculated (gas phase, no zero-point energy; relative to separate molecules; products apart, ions in contact; machine-learned potential)

**CO.CSC(=O)CNC(C)=O**
* COC(O)(CNC(C)=O)SC, barrier 38 ± 1 kcal/mol; ΔE -5 ± 1 kcal/mol  (addition)
* COC(C)(O)NCC(=O)SC, barrier 39 ± 1 kcal/mol; ΔE 4 ± 1 kcal/mol  (addition)


**CCO.CSC(=O)CN(C)C**
* CCOC(O)(CN(C)C)SC, barrier 40 ± 1 kcal/mol; ΔE -1 ± 1 kcal/mol  (addition)
* CCC(C(=O)SC)N(C)C.O, barrier 76 ± 2 kcal/mol; ΔE -12 ± 1 kcal/mol


**CC1(C)C(=O)C1(C)N**
* CC(=[NH2+])C([O-])=C(C)C, barrier 9 ± 1 kcal/mol; ΔE -7 ± 1 kcal/mol  (ring opening)
* CC(C)=C(C)N.[C-]#[O+], barrier 33 ± 2 kcal/mol; ΔE -23 ± 1 kcal/mol  (retro-[2+1] cycloaddition)


**C=CO.CSC(=O)Cc1ccccc1**
* CSC(=O)CC1=C[C@@H]2C=C[C@H]1[C@@H](O)C2, barrier 39 ± 1 kcal/mol; ΔE 2 ± 1 kcal/mol  ([4+2] cycloaddition)
* CSC(=O)C[C@@H]1C=CC=C[C@H]1CC=O, barrier 47 ± 1 kcal/mol; ΔE 3 ± 1 kcal/mol  (addition)
* CSC(=O)CC1=CCC(CC=O)C=C1, barrier 48 ± 1 kcal/mol; ΔE 2 ± 1 kcal/mol  (addition)
* CCC=O.OC(=S)Cc1ccccc1, barrier 51 ± 1 kcal/mol; ΔE -5 ± 1 kcal/mol


**COOC(=O)CCC(=O)O**
* C=O.O=C(O)CCC(=O)O, barrier 37 ± 1 kcal/mol; ΔE -49 ± 1 kcal/mol  (loss of formaldehyde)
* COOC1(O)CCC(=O)O1, barrier 50 ± 1 kcal/mol; ΔE 5 ± 1 kcal/mol
* COOC1=CCC(O)(O)O1, barrier 57 ± 1 kcal/mol; ΔE 34 ± 1 kcal/mol
* COOC1(O)CC=C(O)O1, barrier 58 ± 1 kcal/mol; ΔE 31 ± 1 kcal/mol
* CCC(=O)OOC.O=C=O, barrier 81 ± 1 kcal/mol; ΔE -5 ± 1 kcal/mol  (loss of carbon dioxide)


**O=C=NCN1C(=O)CN=C1O**
* O=C=NCN1C(=O)CNC1=O, barrier 42 ± 1 kcal/mol; ΔE -15 ± 1 kcal/mol  ([1,3] hydrogen shift)
* C=NC(=O)OC1=NC(O)=NC1, barrier 43 ± 1 kcal/mol; ΔE 29 ± 1 kcal/mol  ([3,3] sigmatropic shift)
* C=NC(=O)N1CC(=O)N=C1O, barrier 56 ± 1 kcal/mol; ΔE 7 ± 1 kcal/mol  ([3,3] sigmatropic shift)
* O=C1NCN2C(=O)CN=C2O1, barrier 57 ± 1 kcal/mol; ΔE -2 ± 1 kcal/mol
* O=C=NC/N=C(O)/N=C\C=O, barrier 59 ± 1 kcal/mol; ΔE 40 ± 1 kcal/mol
* O=C=NC[n+]1c([O-])c[nH]c1O, barrier 65 ± 1 kcal/mol; ΔE 26 ± 1 kcal/mol  ([1,2] hydrogen shift)
* O=C1NCn2c(cnc2O)O1, barrier 78 ± 1 kcal/mol; ΔE 9 ± 1 kcal/mol


**CC(N)(O)P.O/C=C1\C2SN12**
* CC(N)(O)PS[NH+]1[CH-]/C1=C\O, barrier 38 ± 1 kcal/mol; ΔE -3 ± 1 kcal/mol


**C#C[C@@H](O)NC(=S)[C@H](N)N=C**
* C=NC(N)C(=N)SC=C=CO, barrier 36 ± 1 kcal/mol; ΔE 9 ± 1 kcal/mol  ([3,3] sigmatropic shift)
* C=NC(N)C(=N)SC(=C)C=O, barrier 38 ± 1 kcal/mol; ΔE -13 ± 1 kcal/mol
* C#CC=O.N=C1SCNC1N, barrier 46 ± 1 kcal/mol; ΔE 9 ± 1 kcal/mol
* C#C/C=N/C(=S)C(N)N=C.O, barrier 60 ± 1 kcal/mol; ΔE 23 ± 1 kcal/mol  (loss of water)
* C#C.C=NC(N)C(=S)NC=O, barrier 70 ± 1 kcal/mol; ΔE 14 ± 1 kcal/mol  (loss of acetylene)


**C/N=C(\CSC)C(=S)SC**
* C=[S+]C/C(NC)=C(\[S-])SC, barrier 42 ± 1 kcal/mol; ΔE 35 ± 1 kcal/mol  ([1,5] hydrogen shift)
* C=C(NC)C(=S)SC.C=S, barrier 46 ± 1 kcal/mol; ΔE 31 ± 1 kcal/mol


**C/C(Br)=C1\NP1.C=CCOCF**
* CC(Br)(CCCOCF)C1=NP1, barrier 25 ± 1 kcal/mol; ΔE -36 ± 1 kcal/mol  (addition)
* CC(Br)(CCCOCF)C1=PN1, barrier 28 ± 1 kcal/mol; ΔE -20 ± 1 kcal/mol  (addition)
* C/C(Br)=C1/PN1C(C)COCF, barrier 66 ± 1 kcal/mol; ΔE -23 ± 1 kcal/mol  (addition)


**Cc1coc(Br)c1.O=CB1NO1**
* C=C1C=C(Br)O[C@@H]1[C@@H](O)B1NO1, barrier 23 ± 1 kcal/mol; ΔE -11 ± 1 kcal/mol  (addition)
* C=C1C=C(Br)OC1OCB1NO1, barrier 36 ± 1 kcal/mol; ΔE -7 ± 1 kcal/mol  (addition)


**Br.CSC(=O)CNC(C)=O**
* CC(=O)NCC(=O)Br.CS, barrier 18 ± 1 kcal/mol; ΔE 7 ± 1 kcal/mol
* CC(=O)Br.CSC(=O)CN, barrier 20 ± 1 kcal/mol; ΔE 12 ± 1 kcal/mol
* CS/C(O)=C/[NH+]=C(/C)O.[Br-], barrier 25 ± 1 kcal/mol; ΔE 9 ± 1 kcal/mol